Calculated barriers for different R in [R]C#C with vinyl alcohol (addition) (gas phase, electronic energies; relative to separate molecules; lowest routes found)

R = trifluoromethoxy: C#COC(F)(F)F.C=CO → C=COC(=C)OC(F)(F)F

R,barrier / kJ/mol,reaction energy / kJ/mol
dimethylamino,115 ± 2,-155 ± 2
trifluoromethoxy,185 ± 3,-185 ± 3
acetoxy,190 ± 2,-182 ± 2
cyclopropyl,207 ± 1,-124 ± 1
dimethylphosphino,223 ± 2,-108 ± 2